Calculated reactions, lowest barriers found (electronic energies, gas phase; relative to the pair in contact; products in contact; machine-learned potential, ±3 kJ/mol)

reaction, barrier, reaction energy (kJ/mol)
CC#[O+].COC(=O)OC[SiH3] -> C/[O+]=C(/OC[SiH3])OC(C)=O | 4 | -42
COC(=O)OCBr.O=[N+]=O -> C[O+]=C=O.O=[N+]([O-])OCBr | 116 | +98